Computed reactions, easiest found (gas phase, no zero-point energy; machine-learned potential, ±2 kcal/mol)

{"reactant": "SC#CC1=CC2CSN2SS1", "reactions_kcal_mol": [{"product": "S=NSC/C=C\\C(=S)C#CS", "barrier": 32.7, "reaction_energy": 15.6}]}